Easiest reactions found, calculated (gas phase, electronic energies; products apart; closed-shell steps only; ±0.03 eV)

COP(=O)(CCF)OC

| product | barrier (eV) | reaction energy (eV) | kind |
|---|---|---|---|
| C=CP(=O)(OC)OC.F | 2.72 | 0.60 | loss of hydrogen fluoride |
| COP(O)(=CCF)OC | 2.81 | 1.61 | [1,3] hydrogen shift |
| COP1(O)(CCF)CO1 | 2.99 | 2.20 |  |
| C=C.COP(=O)(F)OC | 3.09 | -0.20 | loss of ethylene |
| COP1(O)(OC)CC1F | 3.45 | 2.70 |  |
| C=O.CO[PH](=O)CCF | 4.18 | 2.00 | loss of formaldehyde |
| C=P(OC)(OC)OCF | 4.48 | 2.06 | [1,3] shift of a group |